Loss of hydrogen chloride, calculated (gas phase, no zero-point energy; products apart; closed-shell steps only)

barrier, reaction energy in kcal/mol
C/C(=C1\CC[C@@H]1N)[C@H](N)Cl | C/C(C=N)=C1\CCC1N.Cl | 24 ± 1 | 15 ± 1
CC1(Cl)N=NCC/C1=C\N | CC1=NN=CC/C1=C\N.Cl | 31 ± 1 | 3 ± 1
CC(Cl)(CN)ONS | C/C(=C\N)ONS.Cl | 33 ± 1 | 19 ± 1
COC(Cl)(CN)CCl | CO/C(=C\Cl)CN.Cl | 38 ± 1 | 22 ± 1
COC(Cl)(CN)CCl | CO/C(=C\N)CCl.Cl | 39 ± 1 | 16 ± 1
COC(Cl)(CN)CCl | CO/C(=C/N)CCl.Cl | 42 ± 1 | 18 ± 1
CC[C@@H](Cl)C[C@@](C)(N)O | C/C=C/CC(C)(N)O.Cl | 51 ± 1 | 19 ± 1
CNC(C)C#CCCl | C=C=C=C(C)NC.Cl | 55 ± 1 | 15 ± 1
NC[C@@H]1CC[C@H]1Cl | Cl.NCC1=CCC1 | 60 ± 1 | 23 ± 1
CP(C)[C@@H]1CC[C@H]1CCl | C=C1CCC1P(C)C.Cl | 61 ± 1 | 19 ± 1
ClC1CCC1 | C1=CCC1.Cl | 61 ± 1 | 25 ± 1
ClCC1CCC1 | C=C1CCC1.Cl | 62 ± 1 | 20 ± 1
CC(Cl)C(=O)N=S | C=CC(=O)N=S.Cl | 63 ± 2 | 16 ± 2
C[C@@H](F)[C@H](Cl)CCl | C=C(Cl)C(C)F.Cl | 67 ± 1 | 18 ± 1
N=C1CC1(Cl)CN | Cl.N=C1C=C1CN | 67 ± 1 | 26 ± 1
C[C@@H](F)[C@H](Cl)CCl | C/C(F)=C\CCl.Cl | 68 ± 1 | 18 ± 1
FCC1(Cl)CC1 | Cl.FCC1=CC1 | 76 ± 1 | 44 ± 1
C=C(Cl)C[C@@H]1CNC[C@H](O)C1 | C=C=C[C@@H]1CNC[C@H](O)C1.Cl | 78 ± 1 | 31 ± 1
C[Si](C)(Cl)CCCl | C=[Si](C)CCCl.Cl | 80 ± 1 | 81 ± 1